Calculated reactions (gas phase, no zero-point energy; relative to separate molecules; closed-shell steps only; from a machine-learned potential)

# CC(C)(C)C1=CC(=O)OC1=O.F
1. CC(C)(C)C1=CC(O)(F)OC1=O; barrier 37.6 ± 0.8 kcal/mol
2. CC(C)(C)/C(=C/C(=O)F)C(=O)O; barrier 39.3 ± 0.8 kcal/mol
3. CC(C)(C)C1(F)CC(=O)OC1=O; barrier 50.7 ± 0.9 kcal/mol
4. C=C(C(=O)OC(=O)F)C(C)(C)C; barrier 76.0 ± 0.8 kcal/mol

# C#CC(C)C=C.N=C1OCNO1
1. C=CC(C)/C=C/N1COC(=N)O1; barrier 79.0 ± 0.9 kcal/mol

# CCOC(=S)C(=N)CC
1. C=C.CCC(=N)C(=O)S; barrier 51.8 ± 0.6 kcal/mol
2. CCSC(=O)C(=N)CC; barrier 52.7 ± 0.7 kcal/mol
3. C/C=[O+]/C([S-])=C(\N)CC; barrier 57.1 ± 2.1 kcal/mol
4. CCO[C@]1(S)C(=N)[C@H]1C; barrier 67.4 ± 2.1 kcal/mol
5. CC.CCOC(=S)C#N; barrier 109.4 ± 0.7 kcal/mol

# CCN1CCCC1C(=O)F
1. C/C=N/CCC/C=C(\O)F; barrier 63.0 ± 0.7 kcal/mol
2. C=C.O=C(F)C1CCCN1; barrier 74.5 ± 0.7 kcal/mol
3. O[C@]1(F)CCN2CCC[C@H]21; barrier 84.0 ± 0.7 kcal/mol

# C/N=c1/sonc1S.N#CCC(=N)Cl
1. C/N=c1/son(C(=N)CC(=N)Cl)c1=S; barrier 20.7 ± 1.0 kcal/mol
2. C=N[C@]1([C@@](N)(Cl)CC#N)SON=C1S; barrier 35.9 ± 1.0 kcal/mol
3. C/N=c1/sonc1SC(=N)CC#N.Cl; barrier 40.7 ± 1.0 kcal/mol

# NCC(O)N(CO)C(O)O
1. NCC(O)N(C=O)CO.O; barrier 37.5 ± 0.7 kcal/mol
2. [NH3+]C[C-](O)N(CO)C(O)O; barrier 75.8 ± 0.7 kcal/mol